Easiest reactions found, calculated (gas phase, electronic energies; products apart)

F[C@@H]1C=C[C@H]2C=C1O2
1. O=C1C=CC=CC1F; activation energy 79 ± 2 kJ/mol; ΔE = -318 ± 2 kJ/mol  (ring opening)

N[C@@]1(N=S)C[C@H](Cl)S1
1. N/C(CC=S)=N/SCl; activation energy 67 ± 9 kJ/mol; ΔE = -98 ± 9 kJ/mol
2. NC1=NSSC(Cl)C1; activation energy 68 ± 9 kJ/mol; ΔE = -198 ± 9 kJ/mol  ([1,3] shift of a group)

CC(C)(N)CCC=O
1. CC1(C)CCC(O)N1; activation energy 128 ± 2 kJ/mol; ΔE = -27 ± 2 kJ/mol
2. CC(C)(N)C/C=C/O; activation energy 295 ± 2 kJ/mol; ΔE = 35 ± 2 kJ/mol  ([1,3] hydrogen shift)
3. CC(C)=CCC=O.N; activation energy 308 ± 2 kJ/mol; ΔE = 70 ± 2 kJ/mol  (loss of ammonia)
4. C=C(C)CCC=O.N; activation energy 315 ± 2 kJ/mol; ΔE = 74 ± 2 kJ/mol  (loss of ammonia)
5. C=CC(C)(C)N.C=O; activation energy 350 ± 2 kJ/mol; ΔE = 136 ± 2 kJ/mol  (loss of formaldehyde)
6. C=CC=O.CC(C)N; activation energy 378 ± 3 kJ/mol; ΔE = 104 ± 2 kJ/mol
7. CC(CN)CCC=O; activation energy 496 ± 2 kJ/mol; ΔE = 23 ± 2 kJ/mol